Calculated relative energies of isomers, eV (gas phase, electronic energies; best shapes found; machine-learned potential)

isomer,energy
C=C(C)[C@H]1C=C[C@@H](C#N)C=C1,0.00
C=CC[C@H]1C=C[C@@H](C#N)C=C1,0.08 ± 0.03
N#C[C@H]1C=C[C@@H](C2CC2)C=C1,0.31 ± 0.03

---

isomer,energy
CCN(O)C=O,0.00
CCO/C=N/O,0.50 ± 0.02
CCOCN=O,1.41 ± 0.02

---

isomer,energy
CCCC1(C=O)OC=NN1F,0.00
CCCC(=C=O)N(F)NC=O,0.26 ± 0.03
CCC/C(C=O)=[N+](F)/N=C\[O-],0.56 ± 0.03

---

isomer,energy
CC1=CC[C@@H](O)[C@]1(C)Cl,0.00
C[C@@]1(Cl)CC[C@H]2O[C@]21C,0.40 ± 0.03
C/C=C(/C)C(C)(Cl)C=O,0.64 ± 0.03
C=C[C@@H](C)[C@@](C)(Cl)C=O,0.65 ± 0.03

---

isomer,energy
CN(C)[C@H]1C=C[C@H]([N+](=O)[O-])C=C1,0.00
CN(C)C1C=CC(=[N+]([O-])O)C=C1,0.03 ± 0.04
CN(C)[C@H]1C=C[C@H](ON=O)C=C1,0.06 ± 0.04
CN(C)[C@@H]1C=CC=C[C@H]1ON=O,0.07 ± 0.04

---

isomer,energy
CC/C(F)=C\N=C1\CC=N1,0.00
FC1(/C=N/C2=NCC2)CC1,0.41 ± 0.03
C=NC(=C)N=C=C(F)CC,0.79 ± 0.03
CCC(F)=C=NC1=NCC1,0.84 ± 0.03
CC[C@@H](F)C1=N[C@]12CC=N2,0.97 ± 0.03

---

isomer,energy
C=C1CSN=C1C(=O)Br,0.00
C#C/C(=N\SC)C(=O)Br,1.52 ± 0.03
CN1SC=C=C1C(=O)Br,1.92 ± 0.03
CC=C=C(N=S)C(=O)Br,2.23 ± 0.09
C#C/C(N[S+]=C)=C(\[O-])Br,3.36 ± 0.09

---

isomer,energy
C[C@@H]1C(=O)[C@H](O)[C@]1(C)S,0.00
C/C=C(\O)C(O)C(C)=S,0.07 ± 0.03
C/C=C(\O)[C@@H]1O[C@@]1(C)S,0.72 ± 0.03

---

isomer,energy
CC(=N)N(C=O)NC(C)=O,0.00
C=C(N)N(C=O)NC(C)=O,0.31 ± 0.03
C=C(O)NN(C=O)C(C)=N,0.99 ± 0.03
CC(=N)[N+](=C/O)/N=C(/C)[O-],1.10 ± 0.03

---

isomer,energy
PC1CCCC1,0.00
CC[C@@H]1P[C@H]1C,0.36 ± 0.02
CCC1CCP1,0.37 ± 0.02
CC/C=C/CP,0.56 ± 0.02
C=CC(P)CC,0.63 ± 0.02
C[C@@H]1CC[C@H]1P,0.73 ± 0.02